Retro-[4+2] cycloaddition, calculated barrier and reaction energy (electronic energies, gas phase; products apart; closed-shell steps only)

(barrier, reaction energy; eV)
CSN1C=C=CCC1 | C#C/C=N/SC.C=C | 1.87 ± 0.02 | 0.58 ± 0.02
ClC#CC1=NOC=CC1 | C=CC=O.N#CC#CCl | 1.12 ± 0.03 | -0.69 ± 0.03
C=C(C=O)C1CC=C(Br)OO1 | C=C(C=O)C=O.C=CC(=O)Br | 0.30 ± 0.03 | -2.11 ± 0.03
O=C=C1C=C=CSC1 | C#CC=C=C=O.C=S | 2.15 ± 0.02 | 1.83 ± 0.03
CC1=NCN=C(O)O1 | C=NC(=O)O.CC#N | 1.37 ± 0.03 | 0.53 ± 0.02
C=NC1(C)CCOC(C)=N1 | C=C.C=N/C(C)=N\C(C)=O | 2.39 ± 0.03 | 1.14 ± 0.03
ClCC1=C2CC1CNO2 | C=N.O=C1CC=C1CCl | 0.02 ± 0.03 | -3.01 ± 0.03
C=C1CSC=C(C)O1 | C=C=C.CC(=O)C=S | 2.75 ± 0.03 | 1.85 ± 0.03
CC1(O)CNC(N)=C(Cl)S1 | C=C(C)O.N=C(N)C(=S)Cl | 2.27 ± 0.03 | 1.08 ± 0.03
O=C=C1C=C=CSC1 | C#CC=S.C=C=C=O | 2.27 ± 0.03 | 1.82 ± 0.03
O=CC1=C(F)OCCO1 | C=C.O=CC(=O)C(=O)F | 2.06 ± 0.09 | 0.44 ± 0.03
CC1=NCN=C(O)O1 | C=NC(C)=O.N#CO | 2.39 ± 0.02 | 1.64 ± 0.02